Addition, calculated (gas phase, electronic energies; relative to separate molecules; closed-shell steps only; machine-learned potential, ±0.7 kcal/mol)

barrier in kcal/mol
CN(C)[SiH2]Cl.N=C(CP)ON>>CN(C)[Si@H](Cl)N[C@@H](CP)ON  29.0
CCl.Oc1ccccc1>>OC1(CCl)C=CCC=C1  71.6
BO.Nc1ccc(CCl)cc1>>BO[C@H]1C=C(N)C=C[C@@H]1CCl  60.9
C=CC=C.OCCl>>C=CCCOCCl  56.5
C=CN(C)C.CCCl>>C[NH+](C)[CH-]CCCCl  76.6
C=CC=C.COCCCl>>C=C[C@H](C)[C@@H](Cl)COC  87.3